Calculated reactions and barriers (gas phase, no zero-point energy; products apart; closed-shell steps only; ±4 kJ/mol)

reactant: C[CH:1](c1ccc(Cl)c[cH:4]1)[C:2](=O)[OH:3]
product: C/[CH:1]=C1/C=CC(Cl)=C[CH2:4]1.O=[C:2]=[O:3]
bonds: broken C1–C2, O3–H5; formed C4–H5
barrier: 244 kJ/mol
reaction energy: 103 kJ/mol

reactant: C[CH:1](c1ccc(Cl)cc1)[C:2](=O)[OH:3]
product: C[CH2:1]c1ccc(Cl)cc1.O=[C:2]=[O:3]
bonds: broken C1–C2, O3–H4; formed C1–H4
barrier: 320 kJ/mol
reaction energy: -21 kJ/mol

reactant: CC(C(=O)[OH:1])c1ccc(Cl)[cH:3][cH:2]1
product: C[C@@H]1C(=O)[O:1][C@H:2]2C1=CC=C(Cl)[CH2:3]2
bonds: broken O1–H4; formed O1–C2, C3–H4
barrier: 346 kJ/mol
reaction energy: 103 kJ/mol

reactant: CC(C(=O)[OH:1])c1ccc(Cl)[cH:3][cH:2]1
product: C[C@@H]1C(=O)[O:1][C@@H:2]2C1=CC=C(Cl)[CH2:3]2
bonds: broken O1–H4; formed O1–C2, C3–H4
barrier: 350 kJ/mol
reaction energy: 107 kJ/mol

reactant: CC(C(=O)[OH:1])[c:2]1ccc(Cl)c[cH:3]1
product: C[C@@H]1C(=O)[O:1][C@@H:3]2C=C(Cl)C=C[C@@H:2]12
bonds: broken O1–H4; formed O1–C3, C2–H4
barrier: 351 kJ/mol
reaction energy: 134 kJ/mol